Computed reactions, easiest found (gas phase, no zero-point energy; machine-learned potential, ±3 kJ/mol)

Reactant: CC#CCC#CC1BC1
Product: B/C=C/C#CCC#CC
Reaction energy: -67 kJ/mol
Barrier: 192 kJ/mol

Reactant: CC#CCC#CC1BC1
Product: C/C=C1\CC1=C=C1BC1
Reaction energy: +50 kJ/mol
Barrier: 218 kJ/mol

Reactant: CC#CCC#CC1BC1
Product: C=C=C1C/C1=C\C1BC1
Reaction energy: +58 kJ/mol
Barrier: 228 kJ/mol